Lowest calculated barriers found (gas phase, no zero-point energy; products apart; closed-shell steps only; machine-learned potential, ±2 kJ/mol)

Reactant: CN/N=C/C(C)OS
Product: CNN[C@H]1SO[C@H]1C
Barrier: 148 kJ/mol
Reaction energy: +31 kJ/mol

Reactant: CN/N=C/C(C)OS
Product: CNN1CC(C)OS1
Barrier: 293 kJ/mol
Reaction energy: -18 kJ/mol

Reactant: CN/N=C/C(C)OS
Product: CNN/C=C(\C)OS
Barrier: 300 kJ/mol
Reaction energy: +50 kJ/mol

Reactant: C[C@H](C#N)C[Si@H](C)O
Product: C[C@H]1C[Si@H](C)OC1=N
Barrier: 255 kJ/mol
Reaction energy: +8 kJ/mol

Reactant: C[C@H](C#N)C[Si@H](C)O
Product: C.CC(C#N)C[SiH]=O
Barrier: 289 kJ/mol
Reaction energy: +188 kJ/mol

Reactant: C[C@H](C#N)C[Si@H](C)O
Product: CC(C)C#[N+][SiH](C)[O-]
Barrier: 298 kJ/mol
Reaction energy: +105 kJ/mol

Reactant: C[C@H](C#N)C[Si@H](C)O
Product: CC(C)C#N.C[SiH]=O
Barrier: 302 kJ/mol
Reaction energy: +178 kJ/mol

Reactant: C[C@H](C#N)C[Si@H](C)O
Product: C[C@@H]1C=N[Si@@](C)(O)C1
Barrier: 304 kJ/mol
Reaction energy: -64 kJ/mol

Reactant: C[C@H](C#N)C[Si@H](C)O
Product: C[C@H]1C[Si@@H](O)CC1=N
Barrier: 401 kJ/mol
Reaction energy: +22 kJ/mol

Reactant: N#COC(=O)SCCCl
Product: O=C=NC(=O)SCCCl
Barrier: 176 kJ/mol
Reaction energy: -109 kJ/mol

Reactant: N#COC(=O)SCCCl
Product: C=CCl.N#COC(O)=S
Barrier: 246 kJ/mol
Reaction energy: +142 kJ/mol

Reactant: N#COC(=O)SCCCl
Product: C=CSC(=O)OC#N.Cl
Barrier: 278 kJ/mol
Reaction energy: +82 kJ/mol

Reactant: N#COC(=O)SCCCl
Product: C=CCl.N#COC(=O)S
Barrier: 316 kJ/mol
Reaction energy: +113 kJ/mol

Reactant: N#COC(=O)SCCCl
Product: N#COSCCCl.[C-]#[O+]
Barrier: 317 kJ/mol
Reaction energy: +119 kJ/mol